[R]CBr with hydrogen chloride: computed barriers against R (electronic energies, gas phase; reactants and products apart; closed-shell steps only; lowest routes found; ±0.3 kcal/mol)

R = fluoromethyl: Cl.FCCBr → Br.FCCCl

barrier, reaction energy (kcal/mol)
fluoromethyl: 61.4, 2.5
cyclopropyl: 41.9, 2.5
H: 65.3, 2.6
amino: 21.7, 2.3
methyl: 57.2, 2.2
cyano: 65.5, 3.0